Easiest reactions found, calculated (electronic energies, gas phase; reactants and products apart; closed-shell steps only)

From C=C(O)OC(C)N
1. CC(=O)O.CC=N; Ea = 104 ± 2 kJ/mol, ΔE = -39 ± 2 kJ/mol
2. CC(N)CC(=O)O; Ea = 161 ± 2 kJ/mol, ΔE = -120 ± 2 kJ/mol
3. C=C(O)O.CC=N; Ea = 172 ± 2 kJ/mol, ΔE = 73 ± 2 kJ/mol
4. CC(=O)OC(C)N; Ea = 193 ± 2 kJ/mol, ΔE = -112 ± 2 kJ/mol

From CC1=CN2CC2C1
1. C[C@@]12C=NC[C@@H]1C2; Ea = 161 ± 9 kJ/mol, ΔE = -44 ± 2 kJ/mol
2. CC1=CCCN=C1; Ea = 194 ± 2 kJ/mol, ΔE = -82 ± 2 kJ/mol
3. CC1C=CCN=C1; Ea = 203 ± 2 kJ/mol, ΔE = -71 ± 2 kJ/mol
4. CC1C=NC=CC1; Ea = 224 ± 2 kJ/mol, ΔE = -75 ± 2 kJ/mol
5. C[C@@]12C=NC[C@H]1C2; Ea = 248 ± 2 kJ/mol, ΔE = 238 ± 2 kJ/mol

From Cl/C=C\Cl.O=C(O)C1OS1
1. O=C(O[C@@H](Cl)CCl)[C@@H]1OS1; Ea = 164 ± 3 kJ/mol, ΔE = -73 ± 3 kJ/mol
2. O=C(O[C@@H](Cl)CCl)[C@H]1OS1; Ea = 165 ± 3 kJ/mol, ΔE = -71 ± 3 kJ/mol
3. O/C(OC(Cl)CCl)=C1\OS1; Ea = 247 ± 3 kJ/mol, ΔE = 87 ± 3 kJ/mol
4. O/C(OC(Cl)CCl)=C1/OS1; Ea = 250 ± 3 kJ/mol, ΔE = 82 ± 3 kJ/mol

From C/C=C1/C=C(S)C=C(CO)O1
1. CC=C=C/C(S)=C\C(=O)CO; Ea = 153 ± 3 kJ/mol, ΔE = 87 ± 3 kJ/mol
2. C/C=C1/C=C([S-])CC(CO)=[O+]1; Ea = 245 ± 3 kJ/mol, ΔE = 162 ± 9 kJ/mol
3. OCC1=CC(S)=CC2(CC2)O1; Ea = 288 ± 9 kJ/mol, ΔE = 66 ± 3 kJ/mol

From C1=C[SiH2]1.NC1(Br)CN1
1. NC1(Br)CN1[SiH]1C=C1.[H][H]; Ea = 142 ± 2 kJ/mol, ΔE = -36 ± 2 kJ/mol
2. N[C@@]1(Br)CN1[C@H]1C[SiH2]1; Ea = 180 ± 2 kJ/mol, ΔE = -92 ± 2 kJ/mol

From C=C[C@@H](C)C[C@@](C)(Cl)CC
1. C=CC(C)C/C(C)=C/C.Cl; Ea = 206 ± 3 kJ/mol, ΔE = 83 ± 3 kJ/mol
2. CC[C@](C)(Cl)C[C@@H]1C[C@H]1C; Ea = 354 ± 9 kJ/mol, ΔE = 12 ± 3 kJ/mol
3. CCC1(Cl)C[C@H](C)[C@@H](C)C1; Ea = 399 ± 3 kJ/mol, ΔE = -83 ± 3 kJ/mol

From CS[C@@]1(C)CC[C@H]1C
1. C=C1CCC1C.CS; Ea = 300 ± 3 kJ/mol, ΔE = 109 ± 2 kJ/mol
2. CC1=CCC1C.CS; Ea = 300 ± 3 kJ/mol, ΔE = 108 ± 2 kJ/mol
3. C=CCC[C-](C)[SH+]C; Ea = 322 ± 2 kJ/mol, ΔE = 257 ± 2 kJ/mol
4. C=C(C)C(C)(C)SC; Ea = 341 ± 9 kJ/mol, ΔE = -19 ± 2 kJ/mol
5. C=C(SC)C(C)CC; Ea = 411 ± 2 kJ/mol, ΔE = -19 ± 2 kJ/mol

From CO[Si]1(C)CN1.N=C1CC=CO1
1. CO[Si@@]1(C)NC[C@H]2CC(=N)O[C@H]21; Ea = 176 ± 4 kJ/mol, ΔE = -242 ± 4 kJ/mol
2. CO[Si@@]1(C)N[C@@H]1[C@@H]1CCC(=N)O1; Ea = 373 ± 4 kJ/mol, ΔE = -111 ± 4 kJ/mol